Ring closure (ring of 5), calculated (gas phase, electronic energies; closed-shell steps only; from a machine-learned potential)

(reaction energy; kcal/mol)
- NC([O-])CN=C=O → [O-]C1=NCC([O-])[NH2+]1: 0.8 ± 0.5
- N/C=N/C1=C(Cl)C(Cl)=C(N)C1 → N[C@H]1N=C2C[C@]1(N)C(Cl)=C2Cl: 92.3 ± 2.1
- C=C(C=O)N(C=N)C(C)CC → CCC(C)N1C=[NH+]C/C1=C/[O-]: 10.6 ± 0.8
- C/C=C(\S)C(C)=C=C=S → CC1=C=C([S-])C(C)C1=[SH+]: 27.3 ± 2.1
- C=C(N)/C(=N\C(C)N)C(=C)O → CC(N)[N-]C1=C(O)CCC1=[NH2+]: -2.1 ± 0.8
- C#CCC1(N)SN1C(C)(C)O → CC(C)(O)[N+]12C=[C-]CC1(N)S2: 42.1 ± 0.8